Lowest calculated barriers found (gas phase, electronic energies; products apart; closed-shell steps only; from a machine-learned potential)

**CP[C@H]1CC(C)(C)[C@@H]1CCl**

| product | barrier (eV) | reaction energy (eV) |
|---|---|---|
| CP[C@H]1CC(C)(C)C[C@@H]1Cl | 2.84 ± 0.03 | -0.73 ± 0.03 |
| C=CPC.CC(C)=CCCl | 2.95 ± 0.09 | 1.03 ± 0.03 |
| C=[PH]=CC(CCl)C(C)(C)C | 3.78 ± 0.09 | 1.68 ± 0.03 |
| C=C(C)CC(CCCl)PC | 4.05 ± 0.03 | 0.04 ± 0.03 |